[R]OC(=O)CC(=O)O (loss of carbon dioxide): computed barriers against R (electronic energies, gas phase; products apart; closed-shell steps only; lowest routes found)

R = trifluoromethoxy: O=C(O)CC(=O)OOC(F)(F)F → CC(=O)OOC(F)(F)F.O=C=O

R,barrier / kJ/mol,reaction energy / kJ/mol
cyano,302 ± 3,-45 ± 3
dihydroxyboryl,305 ± 3,-41 ± 3
fluoro,305 ± 2,-43 ± 2
ethynyl,305 ± 2,-42 ± 2
trifluoromethyl,306 ± 3,-42 ± 3
trifluoromethoxy,306 ± 4,-42 ± 4
2-thienyl,308 ± 4,-43 ± 4
difluoromethyl,308 ± 3,-39 ± 3
vinyl,308 ± 2,-37 ± 2
acetoxy,308 ± 2,-41 ± 2
phenyl,310 ± 2,-35 ± 2
isopropenyl,310 ± 2,-34 ± 2
propargyl,310 ± 2,-36 ± 2
4-chlorophenyl,311 ± 4,-34 ± 4
oxiranyl,311 ± 2,-37 ± 2
methyl,312 ± 1,-33 ± 1
cyanomethyl,312 ± 3,-37 ± 3
allyl,312 ± 2,-33 ± 2
acetamido,313 ± 3,-38 ± 3
ethyl,313 ± 2,-32 ± 2
bromo,313 ± 2,-40 ± 2
cyclopropyl,314 ± 2,-32 ± 2
cyclobutyl,314 ± 2,-31 ± 2
formyl,314 ± 2,-30 ± 2
carboxymethyl,316 ± 2,-37 ± 2
dimethylphosphino,316 ± 3,-34 ± 3
4-pyridyl,317 ± 4,-36 ± 4
methoxymethyl,324 ± 2,-35 ± 2
2-hydroxyethyl,327 ± 2,-28 ± 2